Computed reactions and their energies (gas phase, electronic energies; products apart; from a machine-learned potential)

Reactions of C[Si](C)(C)C(Cl)CO
* C=CCl.C[Si](C)(C)O, ΔE -9.6 ± 0.6 kcal/mol
* C[Si](C)(C)CC=O.Cl, ΔE +4.6 ± 0.6 kcal/mol
* CC(CO)[Si](C)(C)Cl, ΔE -29.2 ± 0.6 kcal/mol
* C[Si](C)(C)/C=C/O.Cl, ΔE +12.4 ± 0.6 kcal/mol
* C=C(Cl)[Si](C)(C)C.O, ΔE +10.8 ± 0.6 kcal/mol
* C[Si](C)(C)C(Cl)C=O.[H][H], ΔE +25.0 ± 0.6 kcal/mol
* C=O.C[Si](C)(C)CCl, ΔE +21.1 ± 0.6 kcal/mol
* C[Si](C)(C)CC(O)Cl, ΔE -4.4 ± 0.6 kcal/mol

* * *

Reactions of O=C1COC2(ONS2)O1
* N=S.O=C1COC(=O)O1, ΔE -30.5 ± 2.1 kcal/mol
* N=O.O=C1COC(=S)O1, ΔE +6.8 ± 0.6 kcal/mol